Calculated reactions, lowest barriers found (electronic energies, gas phase; products apart; machine-learned potential)

C=C1C(C)NCN1OC

| product | reaction energy (kcal/mol) | barrier (kcal/mol) | kind |
|---|---|---|---|
| C=O.CC1=NCNC1C | -29.5 ± 0.6 | 28.4 ± 0.7 | loss of formaldehyde |


C1[C@H]2C[C@@H]1[SiH2]2

| product | reaction energy (kcal/mol) | barrier (kcal/mol) | kind |
|---|---|---|---|
| C=CCC=[SiH2] | 7.6 ± 0.3 | 47.5 ± 2.0 |  |
| C=C[SiH2]C=C | -17.9 ± 0.4 | 53.0 ± 2.0 |  |


CN(S)C(O)[SiH3]

| product | reaction energy (kcal/mol) | barrier (kcal/mol) | kind |
|---|---|---|---|
| C/[N+]([S-])=C/[SiH3].O | 5.5 ± 0.4 | 33.3 ± 0.4 | loss of water |
| CNS.O=C[SiH3] | 19.6 ± 0.4 | 45.7 ± 0.4 |  |
| C/N=C\O.[SiH3]S | -19.3 ± 0.4 | 46.2 ± 0.5 |  |
| CN(S)C=[SiH2].O | 27.9 ± 0.4 | 65.1 ± 0.5 | loss of water |
| C/N=C/[SiH3].OS | 22.3 ± 0.4 | 71.5 ± 0.5 |  |


C=CC(C)(N)C(=S)NC

| product | reaction energy (kcal/mol) | barrier (kcal/mol) | kind |
|---|---|---|---|
| C/C=C(/C)N.CN=C=S | 13.3 ± 0.6 | 51.2 ± 0.6 |  |
| CNC(=S)[C@@]1(C)N[C@H]1C | 4.0 ± 0.6 | 83.6 ± 2.1 |  |
| C=CC(C)N.CN=C=S | 20.6 ± 0.6 | 98.9 ± 0.6 |  |